Computed reactions and their energies (gas phase, electronic energies; relative to separate molecules; products apart, ions in contact; closed-shell steps only; from a machine-learned potential)

Reactions of CCC(Cl)(NS)OC
→ CC/C(=N/S)OC.Cl: ΔE 0.37 ± 0.02 eV
→ C/C=C(/NS)OC.Cl: ΔE 0.91 ± 0.02 eV
→ CCC(=N)OC.SCl: ΔE 0.23 ± 0.02 eV
→ CC/C(Cl)=N\S.CO: ΔE 0.65 ± 0.02 eV

Reactions of N#C/C=C(\CO)NO
→ N#CC/C(CO)=N/O: ΔE -0.32 ± 0.02 eV
→ N#CCC1(NO)CO1: ΔE 0.63 ± 0.02 eV
→ N=C1C=C(NO)CO1: ΔE -0.15 ± 0.02 eV
→ N=C=C/C(=C/O)NO: ΔE 1.15 ± 0.03 eV

Reactions of CC[C@@H](CO)[C@@](C)(O)Cl
→ CCC(CO)C(C)=O.Cl: ΔE 0.34 ± 0.03 eV
→ CC/C(CO)=C(/C)O.Cl: ΔE 0.84 ± 0.03 eV
→ C=C(CC)C(C)(O)Cl.O: ΔE 0.54 ± 0.03 eV
→ C=C(Cl)C(CC)CO.O: ΔE 0.90 ± 0.03 eV
→ CC/C(CO)=C(\C)Cl.O: ΔE 0.76 ± 0.03 eV
→ C=O.CCCC(C)(O)Cl: ΔE 0.84 ± 0.03 eV

Reactions of C=C1NC2CN12.CB(N)NS
→ CB(N)NSC[C-]1[NH2+]C2CN12: ΔE 1.47 ± 0.03 eV

Reactions of C[C@@H](S)[C@@H](C)/C(O)=C\N
→ CC/C(O)=C\N.CC=S: ΔE 0.94 ± 0.03 eV
→ CC(=C=CN)C(C)S.O: ΔE 0.98 ± 0.03 eV

Reactions of CC(C#CCCl)ON
→ CC=C=CCCl.N=O: ΔE 0.99 ± 0.02 eV
→ C=C=C(Cl)C(C)ON: ΔE -0.09 ± 0.02 eV
→ C=C=C=C(C)ON.Cl: ΔE 0.79 ± 0.03 eV
→ CC(=O)C#CCCl.N: ΔE -1.52 ± 0.02 eV
→ CC(N)OC#CCCl: ΔE -1.26 ± 0.02 eV

Reactions of FC(F)(F)OCCBr.[CH2-][S+](C)C
→ C[S+](C)CCCOC(F)(F)F.[Br-]: ΔE -1.81 ± 0.04 eV

Reactions of C1NOO1
→ O=[NH+]C[O-]: ΔE -1.29 ± 0.01 eV